Lowest calculated barriers found (gas phase, electronic energies; relative to separate molecules; products apart, ions in contact; closed-shell steps only)

Reactant: C1CC2ON2S1.CC1(N)C2=C1C2
Product: CC(=N)C1=CC1.O=C1CCSN1
Barrier: 0.69 ± 0.09 eV
Reaction energy: -4.65 ± 0.04 eV


Reactant: CN(C=O)C(=O)CBr
Product: C/N=C(\CBr)OC=O
Barrier: 1.84 ± 0.02 eV
Reaction energy: 0.85 ± 0.02 eV

Reactant: CN(C=O)C(=O)CBr
Product: CN(C=O)/C(O)=C/Br
Barrier: 2.02 ± 0.02 eV
Reaction energy: 0.72 ± 0.02 eV

Reactant: CN(C=O)C(=O)CBr
Product: CN1C(=O)COC1Br
Barrier: 2.65 ± 0.03 eV
Reaction energy: 0.13 ± 0.02 eV

Reactant: CN(C=O)C(=O)CBr
Product: CN(C=O)/C(O)=C\Br
Barrier: 2.75 ± 0.02 eV
Reaction energy: 0.89 ± 0.02 eV

Reactant: CN(C=O)C(=O)CBr
Product: CO/C=N/C(=O)CBr
Barrier: 3.14 ± 0.02 eV
Reaction energy: 0.73 ± 0.02 eV

Reactant: CN(C=O)C(=O)CBr
Product: CN1/C(=C/Br)OC1O
Barrier: 3.90 ± 0.02 eV
Reaction energy: 1.80 ± 0.02 eV


Reactant: C=CN(C)C(=C)/C=N/N
Product: C=CN(C)C(=C)C#N.N
Barrier: 2.65 ± 0.03 eV
Reaction energy: -0.76 ± 0.03 eV

Reactant: C=CN(C)C(=C)/C=N/N
Product: C=CN(C)/C(C)=C/N=N
Barrier: 3.19 ± 0.03 eV
Reaction energy: 0.01 ± 0.03 eV

Reactant: C=CN(C)C(=C)/C=N/N
Product: C=C=CN=[NH2+].C=C[N-]C
Barrier: 3.48 ± 0.09 eV
Reaction energy: 3.14 ± 0.09 eV

Reactant: C=CN(C)C(=C)/C=N/N
Product: CN1C2=CN(N)C1CC2
Barrier: 3.53 ± 0.09 eV
Reaction energy: 1.96 ± 0.03 eV

Reactant: C=CN(C)C(=C)/C=N/N
Product: C=CN(C)C(=C)[CH-][NH+]=N
Barrier: 3.57 ± 0.03 eV
Reaction energy: 0.80 ± 0.03 eV


Reactant: C=C1OC(P)=CC=C1S
Product: C=C=C(S)/C=C\C(=O)P
Barrier: 1.65 ± 0.03 eV
Reaction energy: 1.16 ± 0.03 eV

Reactant: C=C1OC(P)=CC=C1S
Product: C=C1OC(P)=CCC1=S
Barrier: 2.55 ± 0.03 eV
Reaction energy: 0.26 ± 0.03 eV

Reactant: C=C1OC(P)=CC=C1S
Product: C=C(O)/C(S)=C\C=C=P
Barrier: 2.71 ± 0.03 eV
Reaction energy: 1.07 ± 0.03 eV

Reactant: C=C1OC(P)=CC=C1S
Product: C=C1OC(P)C=CC1=S
Barrier: 2.91 ± 0.03 eV
Reaction energy: 0.27 ± 0.03 eV

Reactant: C=C1OC(P)=CC=C1S
Product: PC12C=CC(S)=C(C1)O2
Barrier: 2.96 ± 0.03 eV
Reaction energy: 2.78 ± 0.03 eV